Addition, calculated barrier and reaction energy (gas phase, electronic energies; relative to separate molecules; closed-shell steps only; machine-learned potential, ±0.8 kcal/mol)

barrier, reaction energy in kcal/mol
C=C(S)C(N)=O.SC1=NCNC1>>NC(=O)[C@H](S)C[C@]1(S)CNC=N1  38.0  -28.8
C=C(F)C1=NN1.O=C=CC1NO1>>CC(F)(C(=O)/C=C1/NO1)C1=NN1  50.0  -21.6
C#CCN=C.CC#CC(C)=O>>C=NC=C=CC(C)(O)C#CC  34.0  -13.5
C/C=C\C(N)P.C=C1CC1(O)F>>C=C[C@H](C[C@@H]1C[C@]1(O)F)[C@@H](N)P  33.5  -36.2
C#CC(F)N=C.C=COCC>>C#C/C(F)=N/CCCOCC  31.7  -29.1
C=CN(C)CS.FCC#CNS>>CC(C(=C=CF)NS)N(C)CS  37.7  -24.7